Lowest calculated barriers found (gas phase, electronic energies; relative to separate molecules; closed-shell steps only; ±0.5 kcal/mol)

{
  "reactant": "CC1CO1.O=COO",
  "reactions_kcal_mol": [
    {
      "product": "CC(COC=O)OO",
      "barrier": 48,
      "reaction_energy": -34
    }
  ]
}